Computed reactions, easiest found (electronic energies, gas phase; products apart; from a machine-learned potential)

**CCC(S)C(C)=O**

| product | reaction energy (kcal/mol) | barrier (kcal/mol) |
|---|---|---|
| CC[C@@H]1S[C@]1(C)O | 8.5 ± 0.5 | 35.0 ± 0.5 |
| C.CCC1SC1=O | 23.3 ± 0.5 | 67.6 ± 0.5 |
| CC/C(S)=C(/C)O | 10.3 ± 0.5 | 68.4 ± 0.5 |
| C=C(O)C(S)CC | 11.8 ± 0.5 | 70.9 ± 0.5 |
| C/C=C\C(C)=O.S | 20.9 ± 0.5 | 73.7 ± 2.1 |
| CC=O.CCC=S | 28.7 ± 0.5 | 76.6 ± 2.1 |
| CC(=O)C(C)CS | -0.1 ± 0.5 | 92.6 ± 0.5 |